Isomers by computed energy, eV (electronic energies, gas phase; best shapes found)

C[C@H]1CCCC[C@]1(C)Cl  0.00
C[C@H]1CC[C@@](C)(Cl)[C@H]1C  0.20 ± 0.03
CC[C@]1(Cl)CC[C@H](C)C1  0.20 ± 0.03
C=CCCC(C)(Cl)CC  0.97 ± 0.03

---

COC(=O)COC(=O)OCBr  0.00
O=C(OCBr)OCC1(O)CO1  1.21 ± 0.03
COC(=O)CO[C@]1(O)O[C@@H]1Br  1.46 ± 0.03
COC1=COC(O)(OCBr)O1  1.79 ± 0.03

---

CC(C)COC(=O)OCF  0.00
CC(CO)CC(=O)OCF  0.25 ± 0.03
CC(C)(COC=O)OCF  0.58 ± 0.03

---

CN1C(=O)CCC=C=C1F  0.00
C=CC1=C(F)N(C)C(=C)O1  0.23 ± 0.03
C=C1O/C(=C/C)C2(F)CN12  0.53 ± 0.03
C=[C-]/[O+]=C(C=C)\C(F)=N\C  2.96 ± 0.09

---

CC(=O)OCOC1=CC(=O)OC1  0.00
C#CCOC(=O)OCOC(C)=O  1.31 ± 0.02
C=C=COC(=O)OCOC(C)=O  1.32 ± 0.02
C#CCOC(=O)OCOC(=C)O  2.49 ± 0.02
CC(=O)OCOC1OC=C=CO1  3.37 ± 0.02
CC(=O)OCOC1(O)C=C=CO1  3.61 ± 0.02

---

COC1=CC(=O)OCC1  0.00
CO/C=C1/CCOC1=O  0.44 ± 0.02
COC(=O)/C=C1/CCO1  0.91 ± 0.02
C#CCCOC(=O)OC  1.12 ± 0.02
COC12OC=C1CCO2  2.50 ± 0.02
COC1(O)C=C=CCO1  2.82 ± 0.02
COC1OC=C=CCO1  2.98 ± 0.02